Computed reactions, easiest found (gas phase, electronic energies; reactants and products apart; closed-shell steps only)

Start: C=CC(N)NC(=C)N
* N=C(N)CC/C=C\N, barrier 31 ± 1 kcal/mol   ΔE -18 ± 1 kcal/mol
* N=C(N)CC/C=C/N, barrier 37 ± 1 kcal/mol   ΔE -16 ± 1 kcal/mol
* C=CC=N.CC(=N)N, barrier 41 ± 1 kcal/mol   ΔE +3 ± 1 kcal/mol
* C[C@H]1CC(=N)N[C@@H]1N, barrier 49 ± 1 kcal/mol   ΔE -30 ± 1 kcal/mol
* C[C@H]1CC(=N)N[C@H]1N, barrier 50 ± 1 kcal/mol   ΔE -28 ± 1 kcal/mol
* C[C@H]1CC(N)=N[C@@H]1N, barrier 55 ± 2 kcal/mol   ΔE -32 ± 1 kcal/mol
Start: C[C@]1(O)OCCN[C@H]1S
* C[C@]1(O)OCC[NH2+][C@H]1[S-], barrier 32 ± 1 kcal/mol   ΔE +13 ± 1 kcal/mol
* CC(=O)C(S)NCCO, barrier 48 ± 1 kcal/mol   ΔE +6 ± 1 kcal/mol
* C=C(O)C(S)NCCO, barrier 74 ± 1 kcal/mol   ΔE +21 ± 1 kcal/mol
* C=C1OCCNC1S.O, barrier 82 ± 1 kcal/mol   ΔE +24 ± 1 kcal/mol
* CC(=O)OCCNCS, barrier 83 ± 1 kcal/mol   ΔE -1 ± 1 kcal/mol
* C/C(O)=C(\S)NCCO, barrier 84 ± 1 kcal/mol   ΔE +18 ± 1 kcal/mol
* C[C@H]1N[C@@H](S)[C@@](C)(O)O1, barrier 98 ± 1 kcal/mol   ΔE -4 ± 1 kcal/mol
Start: CC1=C(N)C1.N#C/N=C/CCl
* C[C@]12C[C@@]1(N)[C@H](CCl)N=C=N2, barrier 19 ± 1 kcal/mol   ΔE -23 ± 1 kcal/mol
Start: CP1SC1C#N.O=CCC1=NC1
* CP1S[C@H]1C(=N)[C@@]1(CC=O)C=N1, barrier 39 ± 1 kcal/mol   ΔE -14 ± 1 kcal/mol
Start: C=N[C@H]1NO[Si@H](C)[C@@H]1N
* C/N=C/NO[SiH](C)C=N, barrier 52 ± 1 kcal/mol   ΔE +6 ± 1 kcal/mol
* C=N[C@H]1N[Si@H](OC)[C@@H]1N, barrier 65 ± 2 kcal/mol   ΔE -31 ± 1 kcal/mol
* C[Si@H]1ON[C@@H]2NCN[C@H]21, barrier 75 ± 1 kcal/mol   ΔE +4 ± 1 kcal/mol
Start: C=C1CC(=O)C(C#CSC)=N1
* C=C1CC(=O)C(=C=C=S)N1C, barrier 67 ± 1 kcal/mol   ΔE -7 ± 1 kcal/mol
* CSC#CC1=NC(C)=CC1=O, barrier 72 ± 1 kcal/mol   ΔE +3 ± 1 kcal/mol
Start: O/C(F)=C/P
* F.O=C=CP, barrier 48 ± 1 kcal/mol   ΔE +4 ± 1 kcal/mol
* O=C(F)CP, barrier 53 ± 1 kcal/mol   ΔE -23 ± 1 kcal/mol
* O=C(F)C=P.[H][H], barrier 66 ± 1 kcal/mol   ΔE +14 ± 1 kcal/mol
Start: C=C(CC)[C@H](C)[C@@](C)(N)O
* C=C(CC)C(C)C(C)=O.N, barrier 41 ± 1 kcal/mol   ΔE +6 ± 1 kcal/mol
* C.C=C(CC)C(C)C(=N)O, barrier 99 ± 1 kcal/mol   ΔE +7 ± 1 kcal/mol
Start: CNC#CO.S=C1CC12CN2
* CN[C][C@]1(O)S[C@]12C[C@]21CN1, barrier 6 ± 1 kcal/mol   ΔE -33 ± 1 kcal/mol
Start: CC(N)N(C)N(C)S
* CC(N)[NH+](C)N(C)[S-], barrier 30 ± 1 kcal/mol   ΔE +18 ± 1 kcal/mol
* C=CN.CNN(C)S, barrier 67 ± 1 kcal/mol   ΔE +21 ± 1 kcal/mol
* C/N=C(\C)N.CNS, barrier 74 ± 1 kcal/mol   ΔE -14 ± 1 kcal/mol
Start: O=C1OCC(=S)/C(=C/F)O1
* C=C1SOC(=O)O/C1=C\F, barrier 66 ± 1 kcal/mol   ΔE +18 ± 1 kcal/mol
* O=C1OCC(=C=CF)SO1, barrier 79 ± 1 kcal/mol   ΔE +30 ± 1 kcal/mol
* O=CO/C(=C\F)C(=S)C=O, barrier 85 ± 1 kcal/mol   ΔE +10 ± 1 kcal/mol
Start: C1C[SiH2]CO1.O=CC1=CCS1
* C(/O[SiH]1CCOC1)=C1/CCS1, barrier 26 ± 1 kcal/mol   ΔE -46 ± 1 kcal/mol
* O/C=C1/SC[C@H]1[Si@@H]1CCOC1, barrier 38 ± 1 kcal/mol   ΔE -25 ± 1 kcal/mol
* O/C=C1/SC[C@H]1[C@H]1OCC[SiH2]1, barrier 48 ± 1 kcal/mol   ΔE -23 ± 1 kcal/mol
* O/C=C1/SC[C@H]1[C@H]1C[SiH2]CO1, barrier 52 ± 1 kcal/mol   ΔE -25 ± 1 kcal/mol
* O/C=C1/SC[C@H]1[C@H]1COC[SiH2]1, barrier 54 ± 1 kcal/mol   ΔE -18 ± 1 kcal/mol